Calculated reaction energies (electronic energies, gas phase; products apart; closed-shell steps only; ±0.6 kcal/mol)

C/[C:1](CCl)=[NH+]\[B-:2](F)(F)[F:3]>>C[C:1](CCl)(N[B:2](F)F)[F:3]
broken B2–F3; formed C1–F3
reaction energy 17.1 kcal/mol

C/C(CCl)=[NH+:1]\[B-:2](F)(F)[F:3]>>C/C(CCl)=[N:1]\[B:2](F)F.[FH:3]
broken N1–H4, B2–F3; formed H4–F3
reaction energy 41.5 kcal/mol

C/[C:1](=[NH+:2]\[B-](F)(F)F)[CH2:3][Cl:4]>>C[C:1]1([Cl:4])[NH+:2]([B-](F)(F)F)[CH2:3]1
broken C3–Cl4; formed C1–Cl4, N2–C3
reaction energy 17.6 kcal/mol

C/C(=[NH+:1]\[B-](F)(F)F)[CH2:2]Cl>>C/C([NH2+:1][B-](F)(F)F)=[CH:2]\Cl
broken C2–H3; formed N1–H3
reaction energy 9.3 kcal/mol

C/[C:1](=[NH+:2]\[B-](F)(F)F)[CH2:3]Cl>>C[C:1]#[N+:2][B-](F)(F)F.Cl[CH3:3]
broken C1–C3, N2–H4; formed C3–H4
reaction energy 21.3 kcal/mol


C[CH:1](C)[C:2]1([F:3])CCNC1>>C[C:1](C)=[C:2]1CCNC1.[FH:3]
broken C1–H4, C2–F3; formed F3–H4
reaction energy 14.8 kcal/mol

CC(C)[C:1]1([F:2])CCN[CH2:3]1>>CC(C)[C:1]1=[CH:3]NCC1.[FH:2]
broken C1–F2, C3–H4; formed F2–H4
reaction energy 12.0 kcal/mol

CC(C)[C:1]1([F:2])CNC[CH2:3]1>>CC(C)[C:1]1=[CH:3]CNC1.[FH:2]
broken C1–F2, C3–H4; formed F2–H4
reaction energy 15.8 kcal/mol

CC(C)C1(F)C[NH:3][CH2:2][CH2:1]1>>CC(C)C(F)(C[N:3]=[CH2:2])[CH3:1]
broken C1–C2, N3–H4; formed C1–H4
reaction energy 11.0 kcal/mol

CC(C)[C:1]1(F)CC[NH:2][CH2:3]1>>CC(C)[CH:1](F)CC[N:2]=[CH2:3]
broken C1–C3, N2–H4; formed C1–H4
reaction energy 13.4 kcal/mol


C/N=[C:1](\[O:2]CF)[Si:3](C)(C)O>>C[N+]#[C-:1].C[Si:3](C)(O)[O:2]CF
broken C1–O2, C1–Si3; formed O2–Si3
reaction energy -8.4 kcal/mol

C[Si](C)(O)/C(=N/[CH3:1])[O:2][CH2:3]F>>C[Si](C)(O)C(N=[CH2:1])=[O:2].F[CH3:3]
broken C1–H4, O2–C3; formed C3–H4
reaction energy 18.6 kcal/mol


C[CH:1](N[SH:2])[C:3](=O)CO>>C/[CH:1]=[NH+]/[S-:2].O=[CH:3]CO
broken C1–C3, S2–H4; formed C3–H4
reaction energy 27.6 kcal/mol

O=C(CO)[CH:2]([CH3:1])[NH:3]S>>O=C(CO)[CH:2]=[CH2:1].S[NH2:3]
broken C1–H4, C2–N3; formed N3–H4
reaction energy 19.5 kcal/mol

C[CH:1](NS)C(CO)=[O:2]>>C/[C:1](NS)=C(/CO)[OH:2]
broken C1–H3; formed O2–H3
reaction energy 11.7 kcal/mol

C[CH:1](NS)[C:2](=O)[CH2:3][OH:4]>>C[CH2:1]NS.[CH2:3]=[O:4].[O+]#[C-:2]
broken C1–C2, C2–C3, O4–H5; formed C1–H5
reaction energy 26.6 kcal/mol

CC(NS)[C:1](=O)[CH2:2][OH:3]>>CC(NS)[CH:1]=O.[CH2:2]=[O:3]
broken C1–C2, O3–H4; formed C1–H4
reaction energy 25.7 kcal/mol


CCC[C@:1]1([Cl:2])C[C@@H](S)[NH:3]1>>CCC[C:1]1=[N:3]C(S)C1.[ClH:2]
broken C1–Cl2, N3–H4; formed Cl2–H4
reaction energy 15.7 kcal/mol

CCC[C@]1(Cl)C[C@@H:1]([SH:2])[NH:3]1>>CCCC(Cl)(C[CH:1]=[S:2])[NH2:3]
broken C1–N3, S2–H4; formed N3–H4
reaction energy -8.1 kcal/mol

CCC[C@@]1(Cl)N[C@H:2]([SH:3])[CH2:1]1>>CCCC1(Cl)N[CH:2]=[CH:1]1.[SH2:3]
broken C1–H4, C2–S3; formed S3–H4
reaction energy 29.0 kcal/mol

CCC[C@:1]1(Cl)[CH2:2][C@@H:3](S)[NH:4]1>>CCC[C:1](Cl)=[CH2:2].S[CH:3]=[NH:4]
broken C1–N4, C2–C3
reaction energy 14.4 kcal/mol

CCC[C@]1(Cl)N[C@@H:2]([SH:3])[CH2:1]1>>CCCC(Cl)(N[CH:2]=[S:3])[CH3:1]
broken C1–C2, S3–H4; formed C1–H4
reaction energy -17.3 kcal/mol


CC=[C:1]=C[N:2]1[CH2:3][CH2:4]1>>C/C=[CH:1]/C=[N:2]\[CH:4]=[CH2:3]
broken N2–C3, C4–H5; formed C1–H5
reaction energy -33.5 kcal/mol

CC=[C:1]=C[N:2]1C[CH2:3]1>>C/C=[C:1]1/C=[N:2]C[CH2:3]1
broken N2–C3; formed C1–C3
reaction energy -52.9 kcal/mol

C[CH:1]=C=C[N:2]1C[CH2:3]1>>C[C:1]#C/C=[N:2]\C[CH3:3]
broken C1–H4, N2–C3; formed C3–H4
reaction energy -20.9 kcal/mol

CC=C=C[N:1]1[CH2:2][CH2:3]1>>CC=C=C/[N:1]=[CH:3]/[CH3:2]
broken N1–C2, C3–H4; formed C2–H4
reaction energy -20.9 kcal/mol

C[CH:1]=C=[CH:2][N:3]1C[CH2:4]1>>C1[N:3]=[CH:4]1.C[CH2:1]C#[CH:2]
broken C2–N3, C4–H5; formed C1–H5
reaction energy 27.7 kcal/mol